Calculated reaction energies (electronic energies, gas phase; products in contact; machine-learned potential, ±2 kJ/mol)

reactant: NC(F)C=[N+]([O-])[O-]
product: F.N=CC=[N+]([O-])[O-]
reaction energy: -90 kJ/mol

reactant: NC(F)C=[N+]([O-])[O-]
product: F.[NH-]/C=C\ON=O
reaction energy: 19 kJ/mol

reactant: NC(F)C=[N+]([O-])[O-]
product: FC1[CH-][NH2+]1.O=N[O-]
reaction energy: 218 kJ/mol